Loss of ethylene, calculated (gas phase, electronic energies; closed-shell steps only; machine-learned potential)

barrier in kcal/mol
C=CN(C)C(C)(F)Br → C=C.C=NC(C)(F)Br: 102.0 ± 2.1
C=C(C#N)C1(C)CC1 → C=C.C=CC(=C)C#N: 98.1 ± 0.6
C=C[C@@H](CC)[C@@H](N=C)OC → C=C.C=NC(/C=C/C)OC: 60.7 ± 0.7
C=C[C@@H](CC)[C@@H](N=C)OC → C=C.C=NC(/C=C\C)OC: 62.1 ± 0.7
CCC(C)/C(F)=C(/O)F → C/C=C(/F)C(O)F.C=C: 62.7 ± 0.7
CCP(CC)/C(=C\F)C(C)C → C=C.CC/P=C(\CF)C(C)C: 55.3 ± 0.8